Lowest calculated barriers found (gas phase, no zero-point energy; products apart)

N=CC1CCO/C1=C/P

| product | barrier (kcal/mol) | reaction energy (kcal/mol) | kind |
|---|---|---|---|
| N[C@@H]1[C@H]2CCO[C@@]12C=P | 28.7 ± 0.7 | 17.6 ± 0.6 |  |
| N[C@@H]1PC=C2OCC[C@@H]21 | 36.9 ± 0.6 | -11.7 ± 0.6 |  |
| N[C@@H]1PC=C2OCC[C@H]21 | 46.0 ± 2.1 | -11.8 ± 0.6 |  |
| C=N.P=CC1=CCCO1 | 54.0 ± 2.1 | 28.1 ± 0.6 |  |
| N/C=C1\CCO\C1=C\P | 69.2 ± 0.6 | 0.1 ± 0.6 | [1,3] hydrogen shift |